Loss of methanethiol: 4 computed examples (gas phase, electronic energies; products apart; closed-shell steps only; machine-learned potential, ±0.02 eV)

reaction energy, barrier in eV
- CCONP(C)SC → CCO/N=P\C.CS: 1.43, 2.51
- CC/C(=C/CSC)NC → C=C/C(CC)=N/C.CS: 0.83, 1.38
- CSCC(N)N → C=C(N)N.CS: 0.61, 3.20
- CSC(C)(O)C#CBr → CC(=O)C#CBr.CS: 0.47, 1.98